Computed barriers and reaction energies (gas phase, no zero-point energy; reactants and products apart; closed-shell steps only; machine-learned potential)

reactant: C(C=[CH2:3])=[CH2:2].C1OC1[SiH3:1]
product: C(=C/[CH2:3][SiH2:1]C1CO1)/[CH3:2]
bonds: broken Si1–H4; formed Si1–C3, H4–C2
reaction energy: -133 ± 2 kJ/mol
barrier: 126 ± 2 kJ/mol

reactant: C1[O:1][CH:2]1[SiH3:3].C=C[CH:5]=[CH2:4]
product: C=C[C@@H:5]1[C@@H:2](C[O:1][SiH3:3])[CH2:4]1
bonds: broken O1–C2, C2–Si3; formed O1–Si3, C2–C4, C2–C5
reaction energy: -219 ± 2 kJ/mol
barrier: 211 ± 9 kJ/mol

reactant: C(C=[CH2:3])=[CH2:2].[SiH3][CH:1]1CO1
product: [SiH3][C:1]1([CH2:2]/C=C\[CH3:3])CO1
bonds: broken C1–H4; formed C1–C2, H4–C3
reaction energy: -105 ± 2 kJ/mol
barrier: 214 ± 9 kJ/mol

reactant: C(C=[CH2:3])=[CH2:2].C1OC1[SiH3:1]
product: C(=C\[CH3:3])/[CH2:2][SiH2:1]C1CO1
bonds: broken Si1–H4; formed Si1–C2, H4–C3
reaction energy: -129 ± 2 kJ/mol
barrier: 217 ± 2 kJ/mol

reactant: C(C=[CH2:3])=[CH2:2].[SiH3]C1O[CH2:1]1
product: [SiH3][C@H]1O[C@@H:1]1[CH2:2]/C=C\[CH3:3]
bonds: broken C1–H4; formed C1–C2, H4–C3
reaction energy: -106 ± 2 kJ/mol
barrier: 232 ± 2 kJ/mol

reactant: C1OC1[SiH3:1].C=C[CH:3]=[CH2:2]
product: C=C[C@H:3]([SiH2:1][C@@H]1CO1)[CH3:2]
bonds: broken Si1–H4; formed Si1–C3, H4–C2
reaction energy: -119 ± 2 kJ/mol
barrier: 234 ± 2 kJ/mol

* * *

reactant: C1OC1[SiH3:1].CN(C)[CH3:2]
product: CN(C)[CH2:2][SiH2:1]C1CO1.[H:3][H:4]
bonds: broken Si1–H3, C2–H4; formed Si1–C2, H3–H4
reaction energy: 31 ± 2 kJ/mol
barrier: 279 ± 2 kJ/mol

* * *

reactant: C=C[C:1]1(C#CF)[CH2:2][O:3]1
product: C=C[CH:1](C#CF)[CH:2]=[O:3]
bonds: broken C1–O3, C2–H4; formed C1–H4
reaction energy: -80 ± 2 kJ/mol
barrier: 187 ± 9 kJ/mol

reactant: C=C[C:1]1(C#[C:2]F)C[O:3]1
product: C=C[C:1]1=C=[C:2](F)[O:3]C1
bonds: broken C1–O3; formed C2–O3
reaction energy: -80 ± 2 kJ/mol
barrier: 197 ± 2 kJ/mol

reactant: F[C:4]#C[C:3]1([CH:2]=[CH2:1])CO1
product: F[CH:4]=C=[C:3]1CO1.[CH:1]#[CH:2]
bonds: broken C1–H5, C2–C3; formed C4–H5
reaction energy: 143 ± 2 kJ/mol
barrier: 271 ± 2 kJ/mol

reactant: C=C[C:1]1(C#[C:2]F)[CH2:3][O:4]1
product: C=C[C:1](=C=[CH:2]F)[CH:3]=[O:4]
bonds: broken C1–O4, C3–H5; formed C2–H5
reaction energy: -165 ± 2 kJ/mol
barrier: 285 ± 2 kJ/mol